Calculated reactions and barriers (gas phase, no zero-point energy; products apart)

CC(C(C)(C)C[OH2+:1])=[CH2:2] → C[C+](C(C)(C)C[OH:1])[CH3:2] ([1,5] hydrogen shift): broken O1-H3; formed C2-H3; Ea = 10 ± 1 kcal/mol   ΔE -1 ± 1 kcal/mol


CC#C[C:1]1([F:2])/C(=C/C)CP[NH:3]1 → CC#C[C:1]1=[N:3]PC/C1=C\C.[FH:2] (loss of hydrogen fluoride): broken C1-F2, N3-H4; formed F2-H4; Ea = 37 ± 1 kcal/mol   ΔE +6 ± 1 kcal/mol

CC#[C:1][C:2]1(F)N[PH:3]C/C1=C\C → CC#[C:1][PH+:3]1CC([CH-]C)=[C:2](F)N1 (rearrangement): broken C1-C2; formed C1-P3; Ea = 68 ± 1 kcal/mol   ΔE +65 ± 1 kcal/mol

C/C=C1\CP[NH:3]C1(F)[C:2]#[C:1]C → C/C=C1\CP[N:3]2C1(F)/[C:2]2=[CH:1]\C (rearrangement): broken N3-H4; formed C1-H4, C2-N3; Ea = 84 ± 1 kcal/mol   ΔE +9 ± 1 kcal/mol

CC#CC1(F)/C(=C/C)[CH2:3][PH:2][NH:1]1 → CC#CC(F)(/C(=C/C)[CH3:3])[N:1]=[PH:2] (rearrangement): broken N1-H4, P2-C3; formed C3-H4; Ea = 99 ± 1 kcal/mol   ΔE +27 ± 1 kcal/mol


CC(=O)/C(F)=[C:1]1/C=C(C)[O:2]1 → CC(=O)C(F)=[C:1]=CC(C)=[O:2] (ring opening): broken C1-O2; Ea = 30 ± 1 kcal/mol   ΔE -13 ± 1 kcal/mol

CC(=O)/[C:1](F)=C1/C=C([CH3:2])O1 → CC(=O)[CH:1](F)C1=CC(=[CH2:2])O1 ([1,5] hydrogen shift): broken C2-H3; formed C1-H3; Ea = 78 ± 1 kcal/mol   ΔE +6 ± 1 kcal/mol


C[C@H:1](N=[S:2])[C@@H:3](C#N)[NH2:4] → C/[CH:1]=N/[SH:2].N#C[CH:3]=[NH:4] (fragmentation): broken C1-C3, N4-H5; formed S2-H5; Ea = 27 ± 2 kcal/mol   ΔE +7 ± 2 kcal/mol

C[C@@H]([C@@H](C#N)[NH2:3])[N:1]=[S:2] → C[C@H]1[C@@H](C#N)[NH:3][S:2][NH:1]1 (rearrangement): broken N3-H4; formed N1-H4, S2-N3; Ea = 39 ± 2 kcal/mol   ΔE -17 ± 2 kcal/mol

C[C@H]([N:1]=S)[C@H:2](N)C#N → CC([NH:1][S-])[C:2](=[NH2+])C#N ([1,3] hydrogen shift): broken C2-H3; formed N1-H3; Ea = 41 ± 2 kcal/mol   ΔE +1 ± 2 kcal/mol

N[C@H:3](C#[N:4])[C@@H:2](N=S)[CH3:1] → N[CH:3]=C=[NH:4].S=N[CH:2]=[CH2:1] (fragmentation): broken C1-H5, C2-C3; formed N4-H5; Ea = 51 ± 2 kcal/mol   ΔE +51 ± 2 kcal/mol

C[C@H:1](N=[S:2])[C@H](N)C#N → C/[C:1](=N/[SH:2])C(N)C#N ([1,3] hydrogen shift): broken C1-H3; formed S2-H3; Ea = 57 ± 2 kcal/mol   ΔE -16 ± 2 kcal/mol